Computed reactions, easiest found (gas phase, electronic energies; products apart; closed-shell steps only; ±0.5 kcal/mol)

Start: CC(C)OC(C)C=O
  C/C=C/O.CC(C)=O   Ea = 56 kcal/mol; reaction energy 8 kcal/mol  (loss of acetone)
  C/C=C\O.CC(C)=O   Ea = 59 kcal/mol; reaction energy 8 kcal/mol  (loss of acetone)
  C=CC=O.CC(C)O   Ea = 70 kcal/mol; reaction energy 15 kcal/mol
  CC(C)=O.CC1CO1   Ea = 71 kcal/mol; reaction energy 22 kcal/mol  (loss of acetone)
  C/C(=C\O)OC(C)C   Ea = 73 kcal/mol; reaction energy 8 kcal/mol  ([1,3] hydrogen shift)
  C=O.C[CH-][O+]=C(C)C   Ea = 73 kcal/mol; reaction energy 75 kcal/mol  (loss of formaldehyde)
  CC(C)O.CC=C=O   Ea = 82 kcal/mol; reaction energy 15 kcal/mol